Computed barriers and reaction energies (gas phase, electronic energies; products apart; closed-shell steps only)

C[N:1]1[C@H](OC#N)C[C@@H:2]1[SH:3] → C[NH:1]C(C[CH:2]=[S:3])OC#N (rearrangement): broken N1–C2, S3–H4; formed N1–H4; reaction energy -4.7 ± 0.6 kcal/mol, barrier 34.2 ± 0.6 kcal/mol

C[N:1]1[C@@H](S)C[C@H:2]1[O:3][C:4]#N → C[N:1](C(S)C[CH:2]=[O:3])[C:4]#N (rearrangement): broken N1–C2, O3–C4; formed N1–C4; reaction energy -19.6 ± 0.6 kcal/mol, barrier 41.2 ± 0.7 kcal/mol

CN1[C@H](OC#N)[CH2:3][C@@H:1]1[SH:2] → CN1C(OC#N)[CH:3]=[CH:1]1.[SH2:2] (loss of hydrogen sulfide): broken C1–S2, C3–H4; formed S2–H4; reaction energy 33.8 ± 0.6 kcal/mol, barrier 62.2 ± 0.6 kcal/mol

CO/[CH:1]=C/[N:2](C)[CH2:3]C(C)=[O:4] → CO[CH:1](/C=[N:2]\C)[O:4]C(C)=[CH2:3] ([3,3] sigmatropic shift): broken N2–C3; formed C1–O4; reaction energy 8.8 ± 0.7 kcal/mol, barrier 50.0 ± 0.7 kcal/mol

CO/[CH:1]=[CH:2]/N(C)CC([CH3:3])=[O:4] → CO[CH:1]1[CH2:2]N(C)CC(=[CH2:3])[O:4]1 (rearrangement): broken C3–H5; formed C1–O4, C2–H5; reaction energy 0.2 ± 0.7 kcal/mol, barrier 56.3 ± 0.7 kcal/mol

CO/C=C/[N:1]([CH3:2])[CH2:3]C(C)=[O:4] → CC(=[CH2:3])[OH:4].CO/C=C/[N:1]=[CH2:2] (fragmentation): broken N1–C3, C2–H5; formed O4–H5; reaction energy 20.0 ± 0.7 kcal/mol, barrier 60.0 ± 0.7 kcal/mol

CO/[CH:1]=[CH:2]/N(C)[CH2:3]C(C)=[O:4] → CO[CH:1]1[CH2:2]N(C)[CH:3]=C(C)[O:4]1 (rearrangement): broken C3–H5; formed C1–O4, C2–H5; reaction energy -9.7 ± 0.7 kcal/mol, barrier 64.6 ± 0.7 kcal/mol

CO/C=[CH:1]/[N:2](C)[CH2:3]C(C)=[O:4] → CC(=[CH2:3])[OH:4].COC=[C:1]=[N:2]C (fragmentation): broken C1–H5, N2–C3; formed O4–H5; reaction energy 36.9 ± 0.7 kcal/mol, barrier 78.8 ± 0.7 kcal/mol

CC(=O)O/[CH:1]=C/[N:2](C)CC[CH3:3] → CC(=O)O[CH:1]1[CH-][NH+:2](C)CC[CH2:3]1 (rearrangement): broken C3–H4; formed C1–C3, N2–H4; reaction energy 36.0 ± 0.8 kcal/mol, barrier 88.6 ± 0.8 kcal/mol

CC(=O)O/[CH:1]=[CH:2]/N(C)C[CH2:3]C → CC(=O)O[C@@H:1]1[CH2:2]N(C)C[C@H:3]1C (rearrangement): broken C3–H4; formed C1–C3, C2–H4; reaction energy -18.5 ± 0.8 kcal/mol, barrier 114.0 ± 0.8 kcal/mol

FC([S:3][CH:2](P)C=[CH2:1])=[C:4]=CCl → FC(=[S:3])/[C:4](=C/Cl)[CH2:1]/C=[CH:2]/P ([3,3] sigmatropic shift): broken C2–S3; formed C1–C4; reaction energy -32.0 ± 0.7 kcal/mol, barrier 17.2 ± 0.7 kcal/mol

C=C[CH:1]([PH2:2])[S:3]C(F)=[C:4]=CCl → C=C[CH:1]=[PH:2].FC(=[S:3])/[CH:4]=C/Cl (fragmentation): broken C1–S3, P2–H5; formed C4–H5; reaction energy -10.7 ± 0.7 kcal/mol, barrier 25.0 ± 0.8 kcal/mol

C=C[CH:1](P)SC(F)=[C:2]=CCl → C=C/[C:1](P)=[S+]\[C-](F)/[CH:2]=C/Cl ([1,4] hydrogen shift): broken C1–H3; formed C2–H3; reaction energy 6.8 ± 2.1 kcal/mol, barrier 33.4 ± 0.8 kcal/mol